Lowest calculated barriers found (gas phase, electronic energies; reactants and products apart)

**COC(=S)CP.N/N=C\SS**

| product | barrier (kcal/mol) | reaction energy (kcal/mol) |
|---|---|---|
| CO/C(=C\P)SN(N)CSS | 42.6 ± 0.8 | 16.2 ± 0.8 |
| CO.N/N=C\SSC(=S)CP | 43.9 ± 0.8 | 3.9 ± 0.8 |

**C=NNC(C)(F)N=S**

| product | barrier (kcal/mol) | reaction energy (kcal/mol) |
|---|---|---|
| C/C(F)=N/SCN=N | 13.9 ± 2.1 | -19.6 ± 2.1 |
| C=N/N=C(\C)N=S.F | 49.6 ± 2.1 | 8.5 ± 2.1 |

**CC(F)(Cl)CCF**

| product | barrier (kcal/mol) | reaction energy (kcal/mol) |
|---|---|---|
| C/C(F)=C/CF.Cl | 53.8 ± 0.5 | 20.4 ± 0.5 |
| C=C(F)CCF.Cl | 55.4 ± 0.5 | 21.7 ± 0.5 |
| C/C(F)=C\CF.Cl | 57.5 ± 0.5 | 21.3 ± 0.5 |
| C/C(Cl)=C\CF.F | 63.9 ± 0.5 | 18.1 ± 0.5 |
| C=C(Cl)CCF.F | 63.9 ± 0.5 | 17.8 ± 0.5 |
| C=CC(C)(F)Cl.F | 64.8 ± 0.5 | 14.5 ± 0.5 |
| C[C@H](F)[C@](C)(F)Cl | 91.1 ± 0.5 | -2.2 ± 0.5 |